Easiest calculated reactions found for CC(Br)C#N, by partner (gas phase, electronic energies; relative to separate molecules; ±2 kJ/mol)

barrier and reaction energy in kJ/mol
formonitrile oxide → CC(Br)c1ncno1   54   -232
boron trifluoride → CC(Br)/C(F)=N/B(F)F   140   +43
silane → CC(Br)/C=N/[SiH3]   204   -103
hydrogen bromide → CC(Br)C(=N)Br   128   -33
cyclopentadiene → C[C@H](Br)C1=N[C@@H]2C=C[C@H]1C2   96   -34
furan → C[C@H](Br)C1=N[C@H]2C=C[C@@H]1O2   121   +39
ethanol → CCOC(=N)C(C)Br   207   -69
methyl vinyl ether → COC(C)N=C=C(C)Br   156   +9
methylborane → CB/N=C\C(C)Br   18   -179